Computed reactions and their energies (electronic energies, gas phase; products apart; closed-shell steps only)

product, reaction energy (eV)

**CON/C=C(\C)N**
C=O.CC(N)C=N	-1.03 ± 0.02
C=C(N)C=N.CO	-1.00 ± 0.02
CONCC(C)=N	-0.16 ± 0.02

**C=C(S)C(O)SOC**
C=C(S)C=O.COS	0.55 ± 0.02
COSC(C)(S)C=O	-0.48 ± 0.02
C=C(S)C(O)=S.CO	-0.37 ± 0.02

**C#C[C@](C)(F)[C@](Cl)(C#N)CC**
CCC(Cl)=C=NC=C=C(C)F	1.30 ± 0.03
C[C@]1(F)C=CCC[C@@]1(Cl)C#N	-1.63 ± 0.03

**CO[C@H](C)[C@@](C)(O)S/C=C/F**
COC(C)C(C)=O.FCC=S	0.51 ± 0.03
C=C(O)C(C)OC.F/C=C/S	0.98 ± 0.03
C=C(S/C=C/F)C(C)OC.O	0.62 ± 0.03
CO[C@@H]1C[C@@H](F)CS[C@]1(C)O	-1.04 ± 0.03

**CC[C@](O)(CO)[C@H](N)F**
CCC(O)(C=N)CO.F	0.57 ± 0.03
CCC(=O)CO.NCF	0.52 ± 0.03

**C#CC(C=C)C(=C)C**
C#CC1(C(=C)C)CC1	0.14 ± 0.01
C=C(C)C1=CCC=C1	-1.75 ± 0.01
C#C.C=C=CC(=C)C	1.42 ± 0.01